Calculated reactions, lowest barriers found (electronic energies, gas phase; products in contact; machine-learned potential, ±3 kJ/mol)

product, barrier, reaction energy (kJ/mol)

Reactions of CC(=O)O/C([O-])=C(\C)Cl
CC(=O)O/C(C)=C(\[O-])Cl	144	-5
C.O=C1CC(Cl)=C([O-])O1	404	-34